Computed activation energies (electronic energies, gas phase; relative to separate molecules; from a machine-learned potential, ±2 kJ/mol)

reaction, barrier (kJ/mol)
C=C(C)CN=C=O.P>>CC(C)(P)CN=C=O  195
C=C(C)CN=C=O.P>>CC(CP)CN=C=O  207
C=C(C)CN=C=O.P>>C=C(C)CN(P)C=O  228